Calculated reactions, lowest barriers found (gas phase, electronic energies; products apart; closed-shell steps only; machine-learned potential)

product, barrier, reaction energy (kcal/mol)

**CCC1=C(C)COC1=O**
CCC(=C=O)C(C)C=O	59.1 ± 0.4	32.3 ± 0.4
CCC(=C=O)/C(C)=C\O	79.4 ± 0.4	37.3 ± 0.4
C.C=C1COC(=O)C1=C	84.8 ± 2.0	29.0 ± 0.4  (loss of methane)
CCc1c(C)coc1O	109.9 ± 0.4	17.7 ± 0.4  ([1,5] hydrogen shift)
C=C1COC(O)=C1CC	115.5 ± 0.5	27.1 ± 0.4  ([1,5] hydrogen shift)